Reactions found by calculation (gas phase, no zero-point energy; relative to the pair in contact; products in contact; machine-learned potential)

reactant: COc1ccc(/C=C/[CH2:1][Cl:2])cc1.[O-][N+]([O-])=[CH2:3]
product: COc1ccc(/C=C/[CH2:1][CH2:3][N+](=O)[O-])cc1.[Cl-:2]
bonds: broken C1–Cl2; formed C1–C3
reaction energy: -36.4 ± 1.1 kcal/mol
barrier: 14.9 ± 1.1 kcal/mol

reactant: C=[N+]([O-])[O-:4].COc1ccc(/[CH:1]=C/[CH2:2][Cl:3])cc1
product: [CH2-][N+](=O)[O:4][CH:1](C=[CH2:2])c1ccc(OC)cc1.[Cl-:3]
bonds: broken C2–Cl3; formed C1–O4
reaction energy: -3.1 ± 1.1 kcal/mol
barrier: 26.2 ± 1.2 kcal/mol

reactant: [FH:3].[O-][C:2](OO)=[CH2:1]
product: [O-][C:2](OO)([CH3:1])[F:3]
bonds: broken H4–F3; formed C1–H4, C2–F3
reaction energy: -1.0 ± 0.4 kcal/mol
barrier: 10.1 ± 0.4 kcal/mol

reactant: [FH:5].[O-][C:2](=[CH2:1])[O:3][OH:4]
product: O=[C:2]([O-:3])[OH:4].[CH3:1][F:5]
bonds: broken C1–C2, O3–O4, H6–F5; formed C1–H6, C1–F5, C2–O4
reaction energy: -69.9 ± 0.4 kcal/mol
barrier: 42.5 ± 2.1 kcal/mol